Lowest calculated barriers found (electronic energies, gas phase; products apart; closed-shell steps only; ±1.7 kJ/mol)

# O=C(CCO)CC(=O)OO

| product | barrier (kJ/mol) | reaction energy (kJ/mol) | kind |
|---|---|---|---|
| O=C1CC(O)(CCO)OO1 | 168 | -28 |  |
| C=C(O)CC(=O)OO.C=O | 177 | 123 | loss of formaldehyde |
| O=C(CC1(O)CCO1)OO | 233 | 47 |  |
| OC/C=C1/CC(O)(OO)O1 | 287 | 140 |  |
| O=C(/C=C(\O)CCO)OO | 289 | -5 | [1,3] hydrogen shift |
| O=C(C/C(O)=C/CO)OO | 305 | 36 | [1,3] hydrogen shift |
| O=C=CC(=O)CCO.OO | 307 | 149 |  |
| C=CO.O=CCC(=O)OO | 315 | 119 |  |
| C=O.CC(=O)CC(=O)OO | 397 | 83 | loss of formaldehyde |


# CC1=CC1OC=N

| product | barrier (kJ/mol) | reaction energy (kJ/mol) | kind |
|---|---|---|---|
| CC1(NC=O)C=C1 | 110 | -43 | [3,3] sigmatropic shift |
| CC1=CC1NC=O | 112 | -56 | [3,3] sigmatropic shift |
| CC1=C=C1.NC=O | 174 | 118 |  |
| CC1=CC1.N=C=O | 189 | -12 | loss of isocyanic acid |
| CC1C=C1.N=C=O | 199 | 2 | loss of isocyanic acid |